Computed reactions and their energies (electronic energies, gas phase; products apart; machine-learned potential, ±3 kJ/mol)

reaction, reaction energy (kJ/mol)
CON(CS)CSC[SiH2]C >> CO[NH+](C[S-])CSC[SiH2]C  +103
CON(CS)CSC[SiH2]C >> COCN(CS)SC[SiH2]C  -102
CON(CS)CSC[SiH2]C >> CO.C[SiH2]CS/C=N/CS  -91
CON(CS)CSC[SiH2]C >> CO.C[SiH2]CSC/N=C/S  -84
CON(CS)CSC[SiH2]C >> C=NCSC[SiH2]C.COS  +16